[1,3] hydrogen shift, calculated reaction energy and barrier (gas phase, no zero-point energy; closed-shell steps only; machine-learned potential)

reaction energy, barrier in kJ/mol
CNC1(C)CNP1>>C[NH2+]C1(C)CN[P-]1  +165 ± 2  214 ± 2
C=C=NC(C)C(=C)O>>C=C=NC(C)C(C)=O  -42 ± 2  255 ± 2
CC(CCl)NCC=O>>CC(CCl)N/C=C/O  +33 ± 2  284 ± 2
C/C(P)=C1\C=CCC1>>CC(=P)C1C=CCC1  +19 ± 2  272 ± 2
C[C@@H]1[C@@H](C)C(=O)S[C@H]1N>>CC1=C(O)S[C@@H](N)[C@@H]1C  +78 ± 3  332 ± 3
C=N/C(S)=N\C(C)=C\C>>C=NC(=S)N/C(C)=C/C  -53 ± 3  109 ± 3
CCC1CC(=O)ON1>>CCC1C=C(O)ON1  +103 ± 2  338 ± 2
NC(=S)C1(OCF)CS1>>N=C(S)C1(OCF)CS1  +49 ± 3  167 ± 3
C=C(C)C(F)C(=O)CC>>C=C(C)/C(F)=C(\O)CC  +47 ± 3  291 ± 3
COC(C)C(=N)CN>>COC(C)/C(N)=C\N  +13 ± 2  275 ± 2
CC(C)/N=C(\F)CO>>CC(C)N/C(F)=C/O  +53 ± 2  313 ± 2
CO/C(N)=C/C(C)N>>CO/C(N)=[C-]/C(C)[NH3+]  +289 ± 2  298 ± 2
C=C=C1S[C@H]1[C@H](N)S>>C=C=C1S[C@H]1[C@H]([NH3+])[S-]  +83 ± 2  131 ± 2
NSC(O)C=O>>NS/C(O)=C\O  +32 ± 2  296 ± 2
C[C@H](Br)CC(N)(N)[C@H](C)N=N>>C/C(=N\N)C(N)(N)CC(C)Br  -31 ± 3  291 ± 3
C=C=C(CCl)[SiH2]C=O>>C=C=C(CCl)/[SiH]=C/O  +97 ± 2  244 ± 2
CC1=C(CN)N1C>>[CH2-][N+]1=C(CN)C1C  +27 ± 2  231 ± 2
C/C=C/C(O)=C=S>>C/C=C/C(=O)C=S  -66 ± 2  203 ± 9
C=C(PCC)C(C)Cl>>CC/P=C(/C)C(C)Cl  -6 ± 2  243 ± 2
C[BH2-]OC1=[NH+]C(=O)C=C1C(F)(F)F>>CBOC1NC(=O)C=C1C(F)(F)F  -136 ± 4  73 ± 4
C=C(NC)C(C)(CF)CCl>>[CH-]=C([NH2+]C)C(C)(CF)CCl  +273 ± 3  304 ± 3
CCSC(C(C)=N)C1CC1>>C=C(N)C(SCC)C1CC1  +14 ± 3  285 ± 3
C=C(C)C(F)C(=O)CC>>C=C(C)C(F)/C(O)=C\C  +49 ± 3  301 ± 3
C/N=C1/N/C(=C(/N)O)C1C>>CNC1=N/C(=C(/N)O)C1C  -11 ± 3  246 ± 3
CC1NCC=C1N>>CC1NCCC1=N  -13 ± 2  299 ± 2